Calculated start, saddle point and product (gas phase, electronic energies; from a machine-learned potential, ±0.7 kcal/mol)

CC(C)C(C)(CCl)C(=O)O → C=CC.CC(CCl)=C(O)O (loss of propene)

Reactant (Å):
C -1.74 -0.10 1.00
C -0.38 -0.71 0.66
C 0.47 -0.75 1.92
C 0.30 0.01 -0.56
C -0.46 -0.34 -1.84
C 1.75 -0.46 -0.65
Cl 2.59 0.21 -2.08
C 0.31 1.50 -0.28
O 1.06 2.04 0.50
O -0.63 2.19 -0.95
H -1.62 0.90 1.41
H -2.40 -0.04 0.13
H -2.23 -0.71 1.75
H -0.54 -1.74 0.32
H 1.37 -1.35 1.80
H -0.10 -1.20 2.73
H 0.77 0.25 2.23
H -0.40 -1.41 -2.01
H -0.03 0.17 -2.70
H -1.51 -0.05 -1.77
H 2.31 -0.12 0.21
H 1.79 -1.54 -0.73
H -0.54 3.11 -0.66

Transition state (Å), 63.9 kcal/mol above it:
C -1.77 -0.64 0.96
C -0.30 -0.91 1.01
C 0.47 -0.45 2.08
C 0.42 0.23 -0.92
C -0.54 -0.10 -2.02
C 1.74 -0.45 -0.95
Cl 2.74 0.13 -2.34
C 0.31 1.40 -0.18
O 1.10 1.68 0.79
O -0.78 2.18 -0.34
H -2.00 0.34 1.37
H -2.18 -0.70 -0.04
H -2.29 -1.38 1.57
H 0.05 -1.74 0.43
H 1.39 -0.97 2.32
H -0.06 -0.02 2.92
H 0.94 0.74 1.53
H -0.79 -1.16 -2.01
H -0.10 0.13 -2.99
H -1.47 0.47 -1.93
H 2.32 -0.26 -0.06
H 1.63 -1.52 -1.11
H -0.71 2.87 0.32

Product (Å), at 43.0 kcal/mol:
C -1.43 -0.80 1.94
C 0.01 -1.19 1.87
C 0.98 -0.68 2.63
C 0.19 0.41 -1.48
C -0.60 0.15 -2.73
C 1.39 -0.43 -1.25
Cl 2.67 -0.12 -2.50
C -0.13 1.40 -0.64
O 0.47 1.72 0.53
O -1.15 2.25 -0.90
H -1.59 -0.04 2.70
H -1.77 -0.42 0.98
H -2.05 -1.67 2.18
H 0.27 -1.95 1.14
H 2.00 -1.01 2.54
H 0.76 0.08 3.38
H 0.76 0.91 0.98
H -0.89 -0.90 -2.79
H -0.01 0.38 -3.62
H -1.51 0.76 -2.75
H 1.88 -0.25 -0.30
H 1.17 -1.49 -1.35
H -1.27 2.79 -0.11

Changing bonds at start, saddle and product (Å; atoms numbered as listed): C2–C4 1.56, 2.35, 3.72; C3–H17 1.09, 1.39, 2.30; O9–H17 2.50, 1.20, 0.97